Calculated reactions, lowest barriers found (gas phase, no zero-point energy; products apart; closed-shell steps only)

reaction, barrier, reaction energy (kJ/mol)
CC(=O)CC1CC=CC(=O)C1 -> C[C@]1(O)C[C@H]2C=C[C@@H]1C(=O)C2 | 194 ± 2 | 7 ± 2
CC(=O)CC1CC=CC(=O)C1 -> C=C(O)/C=C\C/C=C/C(C)=O | 255 ± 2 | 134 ± 2
CC(=O)CC1CC=CC(=O)C1 -> C[C@]12C[C@H]3CC(=C[C@H](C3)O1)O2 | 257 ± 2 | 244 ± 2
CC(=O)CC1CC=CC(=O)C1 -> CC(=O)CC1C=C(O)C=CC1 | 296 ± 2 | 50 ± 2
CC(=O)CC1CC=CC(=O)C1 -> C.O=C=CC1CC=CC(=O)C1 | 376 ± 2 | 114 ± 2
CC(=O)CC1CC=CC(=O)C1 -> C/C=C\C(=O)C/C=C/C(C)=O | 412 ± 2 | 91 ± 2
CC(=O)CC1CC=CC(=O)C1 -> CC(=O)CC(C)/C=C\C=C=O | 448 ± 2 | 103 ± 2
C#CC1CC=CC(=O)C1 -> C=C1/C=C\CC=C=CO1 | 247 ± 2 | 144 ± 2
C#CC1CC=CC(=O)C1 -> C=CC1C=C=CCC1=O | 250 ± 2 | 131 ± 2
C#CC1CC=CC(=O)C1 -> C#CC=C.C=CC=C=O | 301 ± 2 | 207 ± 2
C#CC1CC=CC(=O)C1 -> C#CC(=C)C/C=C\C=O | 355 ± 9 | 111 ± 2
C#CC1CC=CC(=O)C1 -> O=C1C[C@@H]2C=C[C@H]1C=C2 | 377 ± 2 | -92 ± 2